Calculated barriers (gas phase, no zero-point energy; relative to separate molecules; from a machine-learned potential)

reaction, barrier (kcal/mol)
O=C1CP1C1=NS1>>O=C1CP=C=NS1  8.3 ± 0.6
O=C1CP1C1=NS1>>O=C1CP=C2SN12  9.9 ± 0.5
O=C1CP1C1=NS1>>O=C1CP2=NC=2S1  25.3 ± 2.1
O=C1CP1C1=NS1>>[O+]#CCP1=NC=1[S-]  25.4 ± 2.1
O=C1CP1C1=NS1>>O=C1CP1N=C=S  26.3 ± 2.1
O=C1CP1C1=NS1>>O=C=C/P=C1\NS1  28.3 ± 0.5
CC(Cl)C1=NS1>>CC(Cl)C#[N+][S-]  31.0 ± 0.4
CC(Cl)C1=NS1>>CC(Cl)N=C=S  40.1 ± 2.1
CC(Cl)C1=NS1>>CC1N=C1SCl  49.1 ± 2.1
CC1=C=NCC(N)O1>>C=NC#CC.NC=O  34.2 ± 0.6
CC1=C=NCC(N)O1>>CC#CNCC(N)=O  51.1 ± 0.6
NPC(N)=O.O=C=C=C(S)S>>NPC(=[NH2+])O.O=C=C=C([S-])S  0.8 ± 0.8
NPC(N)=O.O=C=C=C(S)S>>NC(=O)PNC(=O)C=C(S)S  32.0 ± 0.8
C=C(C)C(C)(N)CC#CC>>C=C(C)C(C)=N.C=C=CC  47.8 ± 0.7
C=C(C)C(C)(N)CC#CC>>C=C(C)C(C)=N.CC#CC  93.5 ± 0.7
C=C(C)C(C)(N)CC#CC>>C=CC.CC#CCC(C)=N  103.1 ± 0.7
CN(C)C1(S)C=N1>>CN(C)C(=S)C=N  15.2 ± 0.5
CN(C)C1(S)C=N1>>C#N.CN(C)[C]S  16.2 ± 0.5
CN(C)C1(S)C=N1>>C[NH+](C)C1([S-])C=N1  25.9 ± 0.5
CN(C)C1(S)C=N1>>[CH]/N=C(\S)N(C)C  30.5 ± 0.5
CN(C)C1(S)C=N1>>CN(C)C1=NC1S  31.3 ± 0.5
CN(C)C1(S)C=N1>>C=NC.SC1=NC1  44.9 ± 0.5
CN(C)C1(S)C=N1>>CN(C)C1N=C1S  55.0 ± 0.5